Addition, calculated barrier (gas phase, no zero-point energy; relative to separate molecules; closed-shell steps only; machine-learned potential, ±4 kJ/mol)

(barrier; kJ/mol)
C/C(=C\S)CS.N#CN=N | CC(C=S)(CS)NNC#N | 78
C/C=C/C(=N)S.NCC1CPO1 | CC[C@@H](C(=N)S)P1C[C@@H](CN)O1 | 306
C=C(N)N1OO1.CC(C)=C(C)O | C=C(NC(C)(C)C(C)O)N1OO1 | 254
BrC=C=C1CO1.C/N=C1/CC=N1 | CNC1(C(Br)=C=C2CO2)CC=N1 | 210
C/N=C(/S)Cl.S=C1C=CCO1 | CN[C@@](S)(Cl)[C@@H]1C=COC1=S | 121
NC1(F)NP1Cl.O=C(O)C1CN1 | OC(O)(N[C@@]1(F)NP1Cl)[C@@H]1CN1 | 179
C/C=C/C(=N)S.NCC1CPO1 | CC[C@@H](NC[C@@H]1CPO1)C(=N)S | 267
N=C(O)OC=S.S=C(Br)C1CS1 | N=C(O)OC(S)S/C(Br)=C1\CS1 | 104
COC#CO.NSC1=NCS1 | COC(=C=O)N1CSC1SN | 88
C=C(O)[C-]1C2O[S+]12.C=CCP(C)O | CP(O)CCCC/C([O-])=C1/C2O[S+]12 | 111